Calculated reactions (electronic energies, gas phase; products apart; closed-shell steps only)

C[P:3]([CH:2]=C=[CH:1]C1CC1)[CH3:4] → C([CH2:1]C1CC1)#[CH:2].C[P:3]=[CH2:4] (fragmentation): broken C2-P3, C4-H5; formed C1-H5; energy change 35 ± 1 kcal/mol, Ea = 48 ± 1 kcal/mol

CP(C)C=[C:1]=C[CH:2]1[CH2:3][CH2:4]1 → CP(C)/C=[CH:1]\C=[CH:2]/[CH:3]=[CH2:4] (rearrangement): broken C2-C4, C3-H5; formed C1-H5; energy change -21 ± 1 kcal/mol, Ea = 55 ± 2 kcal/mol

CP(C)[CH:1]=C=C[CH:2]1C[CH2:3]1 → CP(C)[C:1]#C/C=[CH:2]\C[CH3:3] (rearrangement): broken C1-H4, C2-C3; formed C3-H4; energy change -13 ± 1 kcal/mol, Ea = 58 ± 2 kcal/mol

CP(C)[CH:1]=C=C[CH:2]1C[CH2:3]1 → CP(C)[C:1]#C/C=[CH:2]/C[CH3:3] (rearrangement): broken C1-H4, C2-C3; formed C3-H4; energy change -12 ± 1 kcal/mol, Ea = 72 ± 1 kcal/mol

CP(C)[CH:2]=C=[CH:1][CH:3]1C[CH2:4]1 → C1[CH:3]=[CH:4]1.CP(C)[CH2:2]C#[CH:1] (fragmentation): broken C1-C3, C4-H5; formed C2-H5; energy change 54 ± 1 kcal/mol, Ea = 77 ± 1 kcal/mol

C[P:3](C=[C:2]=[CH:1]C1CC1)[CH3:4] → C[P:3]1([CH2:4][CH2:1]C2CC2)=[C:2]=C1 (rearrangement): broken C1-C2, C4-H5; formed C1-C4, C1-H5, C2-P3; energy change 41 ± 1 kcal/mol, Ea = 99 ± 1 kcal/mol

CCCS[S:1][CH2:2][CH3:3] → CCCS[SH:1].[CH2:2]=[CH2:3] (loss of ethylene): broken S1-C2, C3-H4; formed S1-H4; energy change 27 ± 1 kcal/mol, Ea = 62 ± 1 kcal/mol

CC[CH2:1][S:2][S:3]CC → CC[CH:1]=[S:2].CC[SH:3] (fragmentation): broken C1-H4, S2-S3; formed S3-H4; energy change 28 ± 1 kcal/mol, Ea = 72 ± 1 kcal/mol

CCC[S:1][S:2][CH2:3]C → CCC[SH:1].C[CH:3]=[S:2] (fragmentation): broken S1-S2, C3-H4; formed S1-H4; energy change 28 ± 1 kcal/mol, Ea = 73 ± 1 kcal/mol

CCS[S:3][CH2:2][CH2:1]C → CCS[S:3][CH:1](C)[CH3:2] (rearrangement): broken C1-H4, C2-S3; formed C1-S3, C2-H4; energy change -2 ± 1 kcal/mol, Ea = 88 ± 1 kcal/mol

CCC[S:1][S:2][CH2:3][CH3:4] → CCC[S:1][CH2:3][S:2][CH3:4] (rearrangement): broken S1-S2, C3-C4; formed S1-C3, S2-C4; energy change 8 ± 1 kcal/mol, Ea = 95 ± 1 kcal/mol

CC1CN=C=C([SH:1])C1=[C:2]=C=S → CC1C[N+]#CC([S-:1])=C1[CH:2]=C=S ([1,4] hydrogen shift): broken S1-H3; formed C2-H3; energy change 0 ± 2 kcal/mol, Ea = 14 ± 1 kcal/mol

CC1CN=[C:1]=C([SH:2])C1=C=C=S → CC1CN=[CH:1]C(=[S:2])C1=C=C=S ([1,3] hydrogen shift): broken S2-H3; formed C1-H3; energy change -34 ± 1 kcal/mol, Ea = 33 ± 2 kcal/mol

C[CH:2](C(Br)=[CH2:1])[CH2:3][OH:4] → C/[CH:2]=C(/Br)[CH3:1].[CH2:3]=[O:4] (loss of formaldehyde): broken C2-C3, O4-H5; formed C1-H5; energy change 19 ± 1 kcal/mol, Ea = 44 ± 1 kcal/mol

C=C(Br)[CH:1](C)[CH2:2][OH:3] → C=C(Br)[C:1](C)=[CH2:2].[OH2:3] (loss of water): broken C1-H4, C2-O3; formed O3-H4; energy change 9 ± 1 kcal/mol, Ea = 67 ± 1 kcal/mol

CC(C[OH:3])[C:2](Br)=[CH2:1] → C[C@H]1C[O:3][C@@:2]1(Br)[CH3:1] (rearrangement): broken O3-H4; formed C1-H4, C2-O3; energy change 2 ± 1 kcal/mol, Ea = 71 ± 1 kcal/mol

CC(C[OH:3])[C:2](Br)=[CH2:1] → C[C@H]1C[O:3][CH2:1][C@@H:2]1Br (rearrangement): broken O3-H4; formed C1-O3, C2-H4; energy change -8 ± 1 kcal/mol, Ea = 77 ± 1 kcal/mol

CC(C[OH:3])[C:2](Br)=[CH2:1] → C[C@@H]1C[O:3][CH2:1][C@@H:2]1Br (rearrangement): broken O3-H4; formed C1-O3, C2-H4; energy change -8 ± 1 kcal/mol, Ea = 79 ± 1 kcal/mol

C=C(Br)[CH:1](C)[CH2:2][OH:3] → C=C(Br)[CH2:1]C.[CH2:2]=[O:3] (loss of formaldehyde): broken C1-C2, O3-H4; formed C1-H4; energy change 20 ± 1 kcal/mol, Ea = 94 ± 1 kcal/mol